Calculated reactions (electronic energies, gas phase; reactants and products apart; closed-shell steps only; from a machine-learned potential)

CC(=[O:1])[O:2][CH:3](CON)[OH:4] → CC([OH:1])=[O:2].NOC[CH:3]=[O:4] (loss of acetic acid): broken O2-C3, O4-H5; formed O1-H5; barrier 92 ± 3 kJ/mol, energy change 61 ± 3 kJ/mol

C[C:1](=O)[O:2]C(O)CO[NH2:3] → C[C:1](=O)[NH:3]OCC(O)[OH:2] (rearrangement): broken C1-O2, N3-H4; formed C1-N3, O2-H4; barrier 204 ± 3 kJ/mol, energy change 1 ± 3 kJ/mol

CC(=[O:1])[O:2][CH:3](O)[CH2:4]ON → CC([OH:1])=[O:2].NO/[CH:4]=[CH:3]/O (loss of acetic acid): broken O2-C3, C4-H5; formed O1-H5; barrier 219 ± 3 kJ/mol, energy change 101 ± 3 kJ/mol

* * *

CC(C)(C)[C:1](=N)[CH3:2].C[NH:3]C → CC(C)(C)[C:1](=N)[N:3](C)C.[CH4:2] (exchange): broken C1-C2, N3-H4; formed C1-N3, C2-H4; barrier 345 ± 3 kJ/mol, energy change -18 ± 3 kJ/mol

* * *

C[S:3]([C:1](=N)[CH2:2]c1ccc(C(F)(F)F)cc1)=[O:4] → C[S:3][O:4][CH:2](c1ccc(C(F)(F)F)cc1)[CH:1]=N (rearrangement): broken C1-S3, C2-H5; formed C1-H5, C2-O4; barrier 421 ± 5 kJ/mol, energy change 40 ± 5 kJ/mol

* * *

C[C:1](C1CCC1)=[NH:2].C[SH:3] → C[CH:1](C1CCC1)[NH:2][S:3]C (addition): broken S3-H4; formed C1-H4, N2-S3; barrier 303 ± 3 kJ/mol, energy change -23 ± 3 kJ/mol

C[C:1](=[NH:2])[CH:3]1CCC1.C[SH:4] → C[C:1][NH2:2].C[S:4][CH:3]1CCC1 (exchange): broken C1-C3, S4-H5; formed N2-H5, C3-S4; barrier 389 ± 3 kJ/mol, energy change 164 ± 3 kJ/mol

* * *

CC(=N)c1c[cH:1]c(C)c[cH:2]1.[CH2:3]=[PH:4] → CC(=N)C1=C[C@@H:1]2C(C)=C[C@H:2]1[CH2:3][PH:4]2 ([4+2] cycloaddition): formed C1-P4, C2-C3; barrier 70 ± 4 kJ/mol, energy change -48 ± 4 kJ/mol

C=[PH:3].Cc1ccc([C:1](C)=[NH:2])cc1 → C=[P:3][NH:2][CH:1](C)c1ccc(C)cc1 (addition): broken P3-H4; formed C1-H4, N2-P3; barrier 113 ± 4 kJ/mol, energy change -110 ± 4 kJ/mol

CC(=N)[c:1]1ccc(C)[cH:2]c1.[CH2:3]=[PH:4] → CC(=N)[C:1]1([CH2:3][PH2:4])C=CC(C)=[C:2]=C1 (addition): broken C2-H5; formed C1-C3, H5-P4; barrier 353 ± 4 kJ/mol, energy change 230 ± 4 kJ/mol

* * *

CCO[C@H:1](OC)[C@@:2](Br)(C=S)[Cl:3] → CCO/[C:1](OC)=[C:2](\Br)C=S.[ClH:3] (loss of hydrogen chloride): broken C1-H4, C2-Cl3; formed Cl3-H4; barrier 243 ± 9 kJ/mol, energy change 27 ± 3 kJ/mol

CO[C@H]([C@@](Cl)(Br)C=S)[O:3][CH2:2][CH3:1] → CO[C@H]([C@@](Cl)(Br)C=S)[OH:3].[CH2:1]=[CH2:2] (loss of ethylene): broken C1-H4, C2-O3; formed O3-H4; barrier 296 ± 3 kJ/mol, energy change 66 ± 3 kJ/mol

CCO[C@H](OC)[C@:1](Br)([Cl:2])[CH:3]=S → CCOC(OC)[C:1](Br)=[C:3]=S.[ClH:2] (loss of hydrogen chloride): broken C1-Cl2, C3-H4; formed Cl2-H4; barrier 303 ± 9 kJ/mol, energy change 64 ± 3 kJ/mol